Loss of ethane, calculated barrier and reaction energy (gas phase, no zero-point energy; products apart; closed-shell steps only; ±0.6 kcal/mol)

barrier, reaction energy in kcal/mol
CCC(CO)/C(C)=C\N | C/C(C=N)=C/CO.CC | 78.3 | 18.9
CC[C@@H](NN)[C@H](C)Cl | CC.CC(Cl)/C=N\N | 103.2 | 12.6
C=NCCOC(CC)CC | C=NCCO/C=C/C.CC | 114.8 | 20.9
CCCNC(O)(F)CC | CC.CCCNC(=O)F | 80.1 | -4.7
C[BH2-]N(C)C=[N+](C)C | B/N=C/N(C)C.CC | 103.5 | 2.3
CCC(C)(N)SCBr | CC.CC(=N)SCBr | 101.5 | 14.6
CCC1(S)COP(O)C1 | CC.OP1CC(=S)CO1 | 77.6 | 19.1